Calculated reactions, lowest barriers found (gas phase, no zero-point energy; products apart; closed-shell steps only; ±3 kJ/mol)

product, barrier, reaction energy (kJ/mol)

Reactions of CC(C#N)OC(F)(F)F
C=CC#N.OC(F)(F)F	278	+45
CC(F)C#N.O=C(F)F	313	+43